Calculated reaction path (gas phase, no zero-point energy; ±3 kJ/mol)

C=C(OC)C(C)(CF)SC → C=S.CO/C(C)=C(/C)CF

Start (Å)
C 0.109 -0.811 -1.606
C 0.044 -0.688 -0.275
O 0.569 -1.570 0.610
C 1.250 -2.683 0.069
C -0.606 0.467 0.449
C -1.455 1.346 -0.457
C -1.467 -0.055 1.597
F -2.475 -0.859 1.088
S 0.685 1.453 1.309
C 1.537 2.197 -0.092
H 0.590 -1.648 -2.084
H -0.353 -0.073 -2.239
H 1.627 -3.247 0.917
H 2.083 -2.362 -0.559
H 0.573 -3.306 -0.518
H -2.251 0.757 -0.910
H -0.864 1.797 -1.252
H -1.895 2.146 0.134
H -0.878 -0.652 2.289
H -1.933 0.781 2.117
H 1.771 1.442 -0.840
H 0.959 3.003 -0.535
H 2.464 2.601 0.306

Saddle point (Å), 181 kJ/mol above the start
C 0.480 -0.273 -1.476
C -0.109 -0.626 -0.233
O 0.389 -1.612 0.546
C 1.434 -2.418 0.027
C -0.939 0.305 0.418
C -1.854 1.191 -0.395
C -1.488 -0.064 1.768
F -2.675 -0.777 1.601
S 0.639 1.702 1.102
C 1.646 1.898 -0.225
H 1.137 -0.988 -1.953
H -0.186 0.211 -2.177
H 1.655 -3.143 0.803
H 2.325 -1.825 -0.178
H 1.119 -2.936 -0.878
H -2.687 0.609 -0.795
H -1.336 1.680 -1.215
H -2.258 1.972 0.245
H -0.798 -0.685 2.329
H -1.729 0.837 2.332
H 1.179 0.701 -1.085
H 1.469 2.720 -0.909
H 2.671 1.560 -0.135

Product (Å), 109 kJ/mol from the start
C 0.735 -0.217 -1.476
C 0.028 -0.576 -0.209
O 0.733 -1.383 0.655
C 1.419 -2.477 0.069
C -1.160 -0.102 0.199
C -2.005 0.884 -0.552
C -1.712 -0.503 1.530
F -3.037 -0.926 1.381
S 0.777 2.330 1.340
C 1.851 2.934 0.304
H 0.867 -1.085 -2.123
H 0.192 0.534 -2.037
H 1.806 -3.066 0.894
H 2.252 -2.148 -0.552
H 0.742 -3.093 -0.527
H -2.982 0.453 -0.765
H -1.560 1.202 -1.489
H -2.168 1.773 0.060
H -1.151 -1.315 1.977
H -1.736 0.351 2.210
H 1.727 0.177 -1.242
H 1.564 3.629 -0.478
H 2.901 2.662 0.348

Changing bonds at start, saddle and product (Å; atoms numbered as listed): C5–S9 1.84, 2.22, 3.31; C10–H21 1.09, 1.55, 3.16; C1–H21 2.90, 1.26, 1.09